Isomers, calculated energies in kJ/mol (gas phase, no zero-point energy; best shapes found; ±2 kJ/mol)

CCN1NN1[SiH](C)O < CC/N=[N+](\[NH-])O[SiH2]C < CCN(N=O)N[SiH2]C < CC[N-]/[NH+]=N/O[SiH2]C < CCN1NN1O[SiH2]C
0, 128, 129, 143, 226

C=C1N=C(C)C1=C < C#CC(=C)C(C)=N < C=C1NC(=C)C1=C < C=C1C(=C)N2CC12 < C=C1N2C(=C)C12C
0, 11, 14, 90, 154

C=C/C=C1/COC=N1 < C=C1[C@H]2CO[C@H]3[C@@H]1N32 < C/C(=N\C=O)C1=CC1 < C1=NC(C2=CC2)CO1 < N=COCC=C1C=C1 < [C]1NC(C2=CC2)CO1 < C1C2=C1[C@H]1N[C@@H]2CO1 < C1=CC12C1COCN12
0, 158, 159, 168, 237, 278, 289, 292

CC1(C=O)CCOC1 < C=CC(C)(C=O)CO < COCCC(C)=C=O
0, 43, 83